Partners for ClC/C=C/Cc1ccccc1: lowest computed barriers found (electronic energies, gas phase; relative to separate molecules; machine-learned potential, ±0.04 eV)

- 1,3-butadiene → ClC[C@H]1CC=CC[C@@H]1Cc1ccccc1 (barrier 1.12 eV, reaction energy -1.93 eV)
- hydrogen bromide → ClC/C=C/CC1=CC=CCC1Br (barrier 1.77 eV, reaction energy 0.48 eV)
- hydrogen cyanide → C=NC(/C=C/c1ccccc1)CCl (barrier 1.80 eV, reaction energy -0.18 eV)
- hydrogen sulfide → SC(CCCl)Cc1ccccc1 (barrier 2.12 eV, reaction energy -0.95 eV)
- methanethiol → CSC(CCCl)Cc1ccccc1 (barrier 2.21 eV, reaction energy -1.02 eV)